Lowest calculated barriers found (gas phase, electronic energies; closed-shell steps only; machine-learned potential)

product, reaction energy, barrier (kcal/mol)

Reactions of CC[C@@H]1O[C@H]1C#N
C/C=C/C(O)C#N	-10.7 ± 0.5	62.9 ± 0.5
CCCC(=O)C#N	-20.8 ± 0.5	66.8 ± 2.1

---

Reactions of C#CC1=NC=C=C1
C#CC1=C=CC=N1	-0.9 ± 2.1	62.0 ± 2.3  ([1,5] hydrogen shift)
C#CC1=CC=C=N1	-3.0 ± 2.1	62.9 ± 2.1  ([1,5] hydrogen shift)
C#Cc1cc#c[nH]1	13.8 ± 2.1	64.2 ± 2.1  ([1,5] hydrogen shift)